Calculated reactions, lowest barriers found (electronic energies, gas phase; reactants and products apart; closed-shell steps only)

Reactant: CC(N)(N)N=S
Product: C/C(N)=N\SN
Reaction energy: -21.9 ± 2.0 kcal/mol
Barrier: 41.3 ± 2.0 kcal/mol

Reactant: CC(N)(N)N=S
Product: CC(=N)N.N=S
Reaction energy: +12.9 ± 2.0 kcal/mol
Barrier: 42.4 ± 2.0 kcal/mol

Reactant: CC(N)(N)N=S
Product: CC1(N)NN1S
Reaction energy: +18.7 ± 2.0 kcal/mol
Barrier: 49.1 ± 2.0 kcal/mol

Reactant: CC(N)(N)N=S
Product: C=C(N)N.N=S
Reaction energy: +22.4 ± 2.0 kcal/mol
Barrier: 49.8 ± 2.1 kcal/mol

Reactant: CC(=O)C1=C=N[C@H](O)[C@@H]1C
Product: CC(=O)[C@]1(C#N)[C@@H](C)[C@H]1O
Reaction energy: -54.3 ± 2.1 kcal/mol
Barrier: 3.2 ± 2.1 kcal/mol

Reactant: CC1=C=CC(F)CC1
Product: C=C.CC#C/C=C/F
Reaction energy: +18.9 ± 0.6 kcal/mol
Barrier: 46.7 ± 0.6 kcal/mol

Reactant: CC1=C=CC(F)CC1
Product: CC1=C=CC=CC1.F
Reaction energy: +13.5 ± 0.6 kcal/mol
Barrier: 60.1 ± 0.6 kcal/mol

Reactant: CC1=C=CC(F)CC1
Product: C=CC(F)C=C=CC
Reaction energy: -3.5 ± 0.6 kcal/mol
Barrier: 62.2 ± 0.6 kcal/mol

Reactant: CC1=C=CC(F)CC1
Product: CC1=C=CCC(F)C1
Reaction energy: -1.4 ± 0.6 kcal/mol
Barrier: 86.7 ± 0.6 kcal/mol

Reactant: COC1=NC(C)(C)NC1
Product: COC(=N)CN=C(C)C
Reaction energy: +8.2 ± 0.6 kcal/mol
Barrier: 65.2 ± 0.7 kcal/mol

Reactant: COC1=NC(C)(C)NC1
Product: C=C(C)/N=C(\CN)OC
Reaction energy: +17.2 ± 0.6 kcal/mol
Barrier: 71.3 ± 0.6 kcal/mol

Reactant: COC1=NC(C)(C)NC1
Product: COC(C=N)N=C(C)C
Reaction energy: +24.5 ± 0.6 kcal/mol
Barrier: 71.4 ± 0.6 kcal/mol

Reactant: COC1=NC(C)(C)NC1
Product: COC1=NC(C)(C)[NH2+][CH-]1
Reaction energy: +42.1 ± 0.6 kcal/mol
Barrier: 73.1 ± 0.7 kcal/mol

Reactant: COC1=NC(C)(C)NC1
Product: C=NC(C)(C)/N=C/OC
Reaction energy: +20.9 ± 0.6 kcal/mol
Barrier: 85.1 ± 0.7 kcal/mol

Reactant: ClC1=C=CNCO1
Product: C=[NH+]C=C=C([O-])Cl
Reaction energy: +1.8 ± 0.6 kcal/mol
Barrier: 15.8 ± 0.5 kcal/mol

Reactant: ClC1=C=CNCO1
Product: C=O.N=CC#CCl
Reaction energy: +9.3 ± 0.5 kcal/mol
Barrier: 32.3 ± 0.5 kcal/mol

Reactant: ClC1=C=CNCO1
Product: O=CNC=C=CCl
Reaction energy: -37.7 ± 0.5 kcal/mol
Barrier: 48.9 ± 0.5 kcal/mol

Reactant: CN1OC1(C)N.N/N=C1/NOS1
Product: CN1OC1(C)N.NNC1=NOS1
Reaction energy: -5.9 ± 0.9 kcal/mol
Barrier: 24.5 ± 0.8 kcal/mol